Isomers, calculated energies in kcal/mol (electronic energies, gas phase; best shapes found; ±0.6 kcal/mol)

isomer,energy
CC(=O)C(CO)OP(=O)(O)O,0.0
O=P(O)(O)O[C@@H](CO)[C@@H]1CO1,30.5
OP1(O)(O)OCC(C2CO2)O1,36.5

isomer,energy
O=C=C1C=COCCN1,0.0
C=COC1CC(=N)C1=O,4.5
O=C1C2=CC1OCCN2,27.9

isomer,energy
CSC(Cl)C=C(C)C,0.0
CS/C=C\C(C)(C)Cl,0.4
CS[C@@H]1[C@H](Cl)C1(C)C,8.3

isomer,energy
CCOC(=O)/C(F)=N/S,0.0
CCO/N=C(\F)C(=O)S,32.2
CCON(S)C(F)=C=O,79.2